Calculated reactions, lowest barriers found (electronic energies, gas phase; relative to separate molecules; products apart, ions in contact; closed-shell steps only)

C/N=C/N1CC(N)=C1C
  C=C(N)/C(C)=N/C=N/C   barrier 138 ± 3 kJ/mol, reaction energy -80 ± 3 kJ/mol  (ring opening)
  C=C=C(N)C/N=C/NC   barrier 203 ± 3 kJ/mol, reaction energy +4 ± 3 kJ/mol
  C/N=C/N(C)C(C)=C=N   barrier 388 ± 3 kJ/mol, reaction energy +8 ± 3 kJ/mol

---

C[C@@]1(CN)C[C@@](C)(S)O1
  CC(=S)CC(C)(O)CN   barrier 143 ± 3 kJ/mol, reaction energy -28 ± 3 kJ/mol
  C=C1CC(C)(CN)O1.S   barrier 219 ± 3 kJ/mol, reaction energy +89 ± 3 kJ/mol  (loss of hydrogen sulfide)
  C=C(C)CN.CC(=O)S   barrier 249 ± 3 kJ/mol, reaction energy +19 ± 3 kJ/mol  (retro-[2+2] cycloaddition)
  C.CC1(CN)CC(=S)O1   barrier 348 ± 3 kJ/mol, reaction energy +32 ± 3 kJ/mol  (loss of methane)

---

CC#CC#CN.S=C1CCNN1
  CC1=C=C=C(N)SC12CCNN2   barrier 116 ± 4 kJ/mol, reaction energy +18 ± 4 kJ/mol  ([4+2] cycloaddition)

---

C=CSC(O)S
  CC=S.OC=S   barrier 119 ± 2 kJ/mol, reaction energy +22 ± 2 kJ/mol
  CC=S.O=CS   barrier 142 ± 2 kJ/mol, reaction energy +18 ± 2 kJ/mol
  C=CS.OC=S   barrier 158 ± 2 kJ/mol, reaction energy +33 ± 2 kJ/mol
  C=CSC=S.O   barrier 168 ± 2 kJ/mol, reaction energy +27 ± 2 kJ/mol  (loss of water)
  C=CSC=O.S   barrier 172 ± 2 kJ/mol, reaction energy +14 ± 2 kJ/mol  (loss of hydrogen sulfide)
  C=CS.O=CS   barrier 181 ± 2 kJ/mol, reaction energy +29 ± 2 kJ/mol

---

C=C(C=O)C(=O)C(=O)C(N)=S
  NC12OC=C(CS1)C(=O)C2=O   barrier 214 ± 3 kJ/mol, reaction energy +196 ± 3 kJ/mol
  C=C1C(=O)O/C(=C(/N)S)C1=O   barrier 258 ± 4 kJ/mol, reaction energy -63 ± 3 kJ/mol
  CC1(C=O)SC(=N)C(=O)C1=O   barrier 261 ± 3 kJ/mol, reaction energy +2 ± 3 kJ/mol
  NC1SCC(=C=O)C(=O)C1=O   barrier 280 ± 3 kJ/mol, reaction energy +6 ± 3 kJ/mol
  NC(=S)C12OC=C(CO1)C2=O   barrier 284 ± 3 kJ/mol, reaction energy +277 ± 3 kJ/mol
  C=C(C=O)C(=O)C=O.N=C=S   barrier 395 ± 3 kJ/mol, reaction energy +95 ± 3 kJ/mol

---

CC1=C=CCC(Br)O1
  C=CC#CC.O=CBr   barrier 120 ± 2 kJ/mol, reaction energy -11 ± 2 kJ/mol  (retro-[4+2] cycloaddition)
  Cc1cccc[o+]1.[Br-]   barrier 161 ± 2 kJ/mol, reaction energy -100 ± 2 kJ/mol  (loss of bromide)

---

C=NC(F)Cl.CBC(C)CO
  C=NCCl.CB(F)C(C)CO   barrier 75 ± 3 kJ/mol, reaction energy -232 ± 3 kJ/mol

---

CC[C@@]1(C)N[C@@H]1C#N
  C=C(CC)NC=C=N   barrier 252 ± 2 kJ/mol, reaction energy +94 ± 2 kJ/mol
  C=C(CC)C(N)C#N   barrier 284 ± 2 kJ/mol, reaction energy -26 ± 2 kJ/mol
  CC/C(C)=N/CC#N   barrier 308 ± 2 kJ/mol, reaction energy -37 ± 2 kJ/mol